Calculated relative energies of isomers, kJ/mol (electronic energies, gas phase; best shapes found; machine-learned potential)

NC1=NOCC1=O  0
NC1=C([O-])C[N+]1=O  81 ± 2
NC1=NOC12CO2  194 ± 2
N/C(N=O)=C1/CO1  240 ± 2

COC1CCCON1  0
CNOCCCC=O  12 ± 2
C=CCC(NO)OC  50 ± 2
COC1CCC[NH+]1[O-]  55 ± 2

C=C1C=CN=C1  0
CC1=C=CC=N1  269 ± 9
CC1=C=NC=C1  270 ± 9
CC1=C=N[C]C1  357 ± 9

CCC(O)/C(C)=C\C[SiH3]  0
C=C[C@](C)([SiH3])[C@H](O)CC  15 ± 3
CC[C@@H](O)[C@]1(C)C[C@@H]1[SiH3]  20 ± 3
CCC(O)C(C)(C)C=[SiH2]  76 ± 3
CC[C@@H](O)[C@H](C)CC=[SiH2]  87 ± 3

CC[C@@H](N)[C@H]1C=C(C)OP1  0
CC(=O)[C@@H]1CC[C@H](N)[C@H]1P  12 ± 3
CCC(N)/C(P)=C/C(C)=O  61 ± 3
CCC(N)C(=P)/C=C(/C)O  84 ± 3

CC1N=N/C1=C(/N)C=N  0
CC1NN=C1C(=N)C=N  6 ± 3
C/C=N/N=C=C(N)C=N  37 ± 3